[R]CC(C)([O-])O: calculated barriers against R (electronic energies, gas phase; products in contact; lowest routes found; machine-learned potential, ±0.4 kcal/mol)

R = propargyl: C#CCCC(C)([O-])O → C#CCC.CC(=O)[O-]

| R | barrier (kcal/mol) | reaction energy (kcal/mol) |
|---|---|---|
| bromo | 29.1 | -20.2 |
| chloro | 29.3 | -17.7 |
| benzyl | 37.1 | -25.7 |
| 2-oxopropyl | 37.8 | -24.2 |
| propargyl | 37.9 | -22.6 |
| 2-hydroxyethyl | 41.0 | -27.1 |